[4+2] cycloaddition, calculated barrier and reaction energy (gas phase, electronic energies; relative to separate molecules; from a machine-learned potential)

(barrier, reaction energy; kcal/mol)
C=C1C=CC1F.CC(C#N)NS → C[C@H](NS)C1=N[C@H]2C=C(C1)[C@@H]2F: 40.4 ± 0.8, +20.9 ± 0.8
C=C1C=CC1F.CC(C#N)NS → C[C@H](NS)C1=NCC2=C[C@@H]1[C@H]2F: 37.9 ± 0.9, +16.2 ± 0.8
C#C/C=C/NC.C/C=C(/N)F → CN[C@H]1C=C=C[C@H](C)[C@]1(N)F: 35.7 ± 0.8, -10.8 ± 0.8
C=C1[C@H]2[C@H](C)[C@@H]12.c1cnoc1 → C[C@H]1[C@H]2[C@@H]1[C@@]21CN2C=C[C@H]1O2: 37.8 ± 0.8, +2.4 ± 0.8
C=C1OOC1=C=C=O.C=N/C(C)=C/C → C=N[C@]1(C)CC2=C(OO2)C(=C=O)[C@H]1C: 28.4 ± 2.2, -31.9 ± 1.0
C=N/C(C)=C/C.N/N=C(\O)CCl → CC1=NCN(N)[C@](O)(CCl)[C@@H]1C: 23.1 ± 0.9, -28.6 ± 0.8